Lowest calculated barriers found (gas phase, no zero-point energy; relative to separate molecules; products apart, ions in contact; closed-shell steps only)

product, barrier, reaction energy (kcal/mol)

CNSC(N)/C=N\CS
CNSC(N)/C=[NH+]\C[S-]	32.8 ± 0.6	+20.1 ± 0.7
C/C(F)=C1/NS1.CO/C=C\OO
COC[C@H](OO)[C@@](C)(F)C1=NS1	30.5 ± 0.8	-32.9 ± 0.8
O=CSN1CCO1
O=C/[S+]=N/CC[O-]	23.0 ± 2.1	+20.6 ± 2.1
O=C/[S+]=N\CC[O-]	27.8 ± 2.1	+24.4 ± 2.1
C1=NOC1.OC=S	46.0 ± 0.5	+6.7 ± 0.5
CC(C)(N)/C(S)=C/N
CC(C)(N)C(=S)C=N.[H][H]	63.4 ± 0.6	+34.6 ± 0.6
CC(C)(N)C(S)C=N	67.9 ± 0.6	+2.1 ± 0.6
CC1(C)NC1(S)CN	81.9 ± 0.6	+16.2 ± 0.6
CC(C)=N.N/C=C\S	91.2 ± 0.6	+17.5 ± 0.6
C#CCCC(C(=O)[O-])C(=O)OC
C#CCC/C(C(=O)O)=C(\[O-])OC	41.5 ± 0.6	+1.6 ± 0.5
COC(=O)C1COC1=O.[CH-]=C=C	70.1 ± 0.5	+59.6 ± 0.5
C#CCCOC(=O)/C=C(\[O-])OC	87.3 ± 0.6	+19.1 ± 0.5
C/C(C=C(N)N)=C\O
CC1=CC(N)(N)C1O	40.1 ± 0.6	+11.6 ± 0.6
CC(/C=C(/[NH-])[NH3+])=C\O	55.8 ± 0.6	+45.5 ± 0.6
C/C(=C\O)CC(=N)N	55.8 ± 0.6	-7.7 ± 0.6
BC1=CCO1.O=c1[nH]ooc1=O
O=C1NO[BH2-]C2=CC[O+]12.O=C=O	-6.0 ± 0.9	-88.8 ± 0.8
C=CC(=[OH+])[BH2-]ON=C=O.O=C=O	18.4 ± 0.8	-116.9 ± 0.8
CC[C@](N)(Cl)[C@H](C)SC
CCC(=N)C(C)SC.Cl	22.7 ± 0.6	+12.3 ± 0.6
CCC(=N)Cl.CCSC	106.1 ± 0.6	+15.9 ± 0.6
C=CSC(CO)C(C)=C=S
C/C(=C\CO)C(=S)CC=S	27.6 ± 0.7	-6.9 ± 0.7
CC(=C=S)/C=C/O.CC=S	40.7 ± 0.7	+15.3 ± 0.7
C/C(C=S)=C\CO.C=C=S	50.0 ± 0.7	+17.8 ± 0.7
CC(=C=S)[C@H]1CO[C@@H](C)S1	67.5 ± 0.7	-15.6 ± 0.7
CC(=C=S)[C@H]1CO[C@H](C)S1	68.7 ± 0.7	-14.8 ± 0.7
CC(=O)OC(C)C(=O)[O-]
C=C([O-])OC(C)C(=O)O	23.5 ± 0.4	+19.8 ± 0.4
CC(=O)[O-].CC1OC1=O	34.5 ± 0.4	+31.0 ± 0.4
CC1=C([O-])OC(C)(O)O1	48.1 ± 0.5	+35.2 ± 0.4
CC(=O)O/C(C)=C(\[O-])O	56.1 ± 0.4	+30.2 ± 0.4
CC(C(=O)[O-])c1cccs1
C/C(=C(/[O-])O)c1cccs1	47.7 ± 0.8	+11.7 ± 0.7
CC=C=C/C=C\[S-].O=C=O	49.1 ± 0.8	+40.8 ± 0.7
CC1C(=O)O/C1=C/C=C\[S-]	54.2 ± 0.7	+34.8 ± 0.7
CC(C(=O)[O-])C1=CC[C]S1	65.9 ± 0.7	+53.6 ± 0.7
C/C=C(\[O-])Oc1cccs1	69.6 ± 0.7	+37.6 ± 0.7
C[C@H]1C(=O)O[C@H]2[CH-]C=C1S2	72.9 ± 0.7	+63.6 ± 0.7
CC(C(=O)O)c1c[c-]cs1	85.3 ± 0.7	+44.7 ± 0.7
C=C(C=C(C)C)SCC
C=C(C)/C=C(\C)SCC	38.5 ± 0.6	+0.2 ± 0.6
CCSC1=CC(C)(C)C1	43.5 ± 0.6	+6.0 ± 0.6
C=C.CC(=S)C=C(C)C	47.2 ± 0.6	+21.9 ± 0.6
C=C=CC(=C)C.CCS	62.6 ± 0.6	+34.8 ± 0.6